Computed reactions and their energies (gas phase, no zero-point energy; products apart; from a machine-learned potential, ±0.6 kcal/mol)

product, reaction energy (kcal/mol)

CCN(C=N)C1(C)CN1
CC/N=C/NCC(C)=N	-18.5
C=C.CC1(/N=C/N)CN1	19.8  (loss of ethylene)
CCN(C=N)C1(C)[CH-][NH2+]1	48.1  ([1,2] hydrogen shift)
CC1=NC1.CCNC=N	24.4
CC/N=C/N.CC1=CN1	58.9
CC[NH+](C=N)C1(C)[CH-]N1	79.8  ([1,3] hydrogen shift)
C.CCN(C=N)C1=NC1	20.5  (loss of methane)

CC1(C)CN1N=O
C=C(C)C/N=N/O	-17.4

CC(=O)[n+]1ccccc1CN
CC(=O)[NH2+]Cc1ccccn1	-0.5  ([1,4] shift of a group)
CC1(O)NCc2cccc[n+]21	-11.9